Easiest reactions found, calculated (electronic energies, gas phase; reactants and products apart; closed-shell steps only)

# C=C(C)[C@@](C)(O)C[C@H](C)F
→ C=CCC(C)(O)C(=C)C.F: barrier 55.1 ± 0.7 kcal/mol, ΔE 15.0 ± 0.7 kcal/mol
→ C=C(C)C(C)(O)/C=C/C.F: barrier 59.4 ± 0.7 kcal/mol, ΔE 15.5 ± 0.7 kcal/mol
→ C=C(C)/C(C)=C\C(C)F.O: barrier 68.8 ± 0.7 kcal/mol, ΔE 13.1 ± 0.7 kcal/mol
→ C=C(C)C(=C)CC(C)F.O: barrier 70.5 ± 0.7 kcal/mol, ΔE 12.3 ± 0.7 kcal/mol
→ C=C(C)C(C)=O.CC(C)F: barrier 91.5 ± 0.7 kcal/mol, ΔE 6.2 ± 0.7 kcal/mol
→ CC1(C)C[C@H](F)C[C@]1(C)O: barrier 94.4 ± 0.7 kcal/mol, ΔE -14.9 ± 0.7 kcal/mol

---

# CCC1N=C1P.CS[C@@H]1C[C@H]1O
→ CC[C@@H]1N[C@@]1(P)O[C@@H]1C[C@H]1SC: barrier 42.3 ± 0.8 kcal/mol, ΔE -20.1 ± 0.8 kcal/mol

---

# C/C=C\Cl.N=C=CPN
→ CC[C@@H](Cl)[C@H](C#N)PN: barrier 25.3 ± 0.6 kcal/mol, ΔE -47.0 ± 0.6 kcal/mol
→ CC[C@@H](Cl)[C@@H](C#N)PN: barrier 26.3 ± 0.6 kcal/mol, ΔE -46.9 ± 0.6 kcal/mol
→ C[C@@H](CCl)[C@@H](C#N)PN: barrier 28.2 ± 0.6 kcal/mol, ΔE -47.8 ± 0.6 kcal/mol
→ CC(CCl)C(=N)/C=P\N: barrier 30.8 ± 0.7 kcal/mol, ΔE -43.1 ± 0.6 kcal/mol
→ CCC(Cl)P(N)C=C=N: barrier 36.3 ± 0.6 kcal/mol, ΔE -30.6 ± 0.6 kcal/mol
→ CC(CCl)NC#CPN: barrier 43.4 ± 0.6 kcal/mol, ΔE -10.2 ± 0.6 kcal/mol

---

# C#CC(S)(C=O)C(C)(C)CN
→ C#C[C@@]1(S)[C@@H](O)NCC1(C)C: barrier 32.1 ± 0.8 kcal/mol, ΔE -8.5 ± 0.8 kcal/mol
→ C#C/C(S)=C/O.C=C(C)CN: barrier 53.5 ± 0.8 kcal/mol, ΔE 23.8 ± 0.8 kcal/mol
→ C=C1SC1(C=O)C(C)(C)CN: barrier 58.6 ± 0.8 kcal/mol, ΔE -15.1 ± 0.8 kcal/mol
→ CC1(C)C(N)C[C-]2[SH+]C21C=O: barrier 67.5 ± 0.8 kcal/mol, ΔE 23.0 ± 0.8 kcal/mol
→ C#CC(=S)C=O.CC(C)CN: barrier 77.6 ± 0.8 kcal/mol, ΔE 22.1 ± 0.8 kcal/mol
→ CC1(C)CNC=CC1(S)C=O: barrier 85.2 ± 2.2 kcal/mol, ΔE -36.7 ± 0.8 kcal/mol